Isomers by computed energy, kJ/mol (gas phase, no zero-point energy; best shapes found; ±3 kJ/mol)

isomer,energy
CC[C@H]1CC[C@H](C)[C@H]1C(C)=S,0
C=C1S[C@](C)(CC)[C@H]1C(C)C,54
C=C(CC)C(C(C)=S)C(C)C,62

isomer,energy
C=C[C@](C)(C(=O)Cl)[C@@]1(C)[O+]=[Si-]1,0
C=C/[Si](C(C)=O)=C(\C)C(=O)Cl,32
C=CC(C)(C(=O)Cl)[Si]1=C(C)O1,58
C=C1[Si@H](C(C)=O)[C@]1(C)C(=O)Cl,66